Partners for COC(=O)/C=C/C(F)(F)F: lowest calculated barriers found (gas phase, no zero-point energy; relative to separate molecules; closed-shell steps only; from a machine-learned potential, ±4 kJ/mol)

| partner | products | barrier (kJ/mol) | reaction energy (kJ/mol) |
|---|---|---|---|
| cyclopentadiene | COC(=O)[C@@H]1[C@@H](C(F)(F)F)[C@H]2C=C[C@@H]1C2 | 50 | -133 |
| pyridine | COC(=O)[C@@H]1[C@@H]2C=C[C@@H](N=C2)[C@H]1C(F)(F)F | 115 | -27 |
| hydrogen cyanide | COC1=CC(C(F)(F)F)N=CO1 | 155 | -4 |
| phosphine | COC(=O)CC(P)C(F)(F)F | 168 | -110 |
| dimethylamine | CNCC(/C=C(\O)OC)C(F)(F)F | 259 | -27 |
| trimethylamine | COC(=O)[C@@H]([C@@H](C)C(F)(F)F)N(C)C | 295 | -94 |